Computed activation energies (gas phase, electronic energies; machine-learned potential, ±3 kJ/mol)

CC1=[CH:1]S[C@]2(CC2=O)[C@:2]1(F)[Cl:3] → CC1=[C:2](F)[C@@]2(CC2=O)S[C@H:1]1[Cl:3] ([1,3] shift of a group): broken C2-Cl3; formed C1-Cl3; barrier 139 kJ/mol

CC1=C[S:1][C@@:2]2([C@]1(F)Cl)[CH2:3][C:4]2=O → CC1=C[S:1][C:4](=O)[C:2](=[CH2:3])C1(F)Cl (rearrangement): broken S1-C2, C3-C4; formed S1-C4; barrier 190 kJ/mol

CC1=CS[C@@]2(C(=[O:2])[CH2:1]2)[C@]1(F)Cl → CC1=CS[C@@]2(C([OH:2])=[CH:1]2)[C@]1(F)Cl (rearrangement): broken C1-H3; formed O2-H3; barrier 359 kJ/mol